Easiest reactions found, calculated (electronic energies, gas phase; products apart; closed-shell steps only; from a machine-learned potential)

reaction, reaction energy, barrier (kJ/mol)
CCP(CN)O[SiH3] >> C=N.CCPO[SiH3]  118 ± 2  231 ± 2
CCP(CN)O[SiH3] >> CC/P=C/N.O[SiH3]  132 ± 2  280 ± 2
CCP(CN)O[SiH3] >> C/C=P/CN.O[SiH3]  164 ± 2  281 ± 2
CCP(CN)O[SiH3] >> C/C=P\CN.O[SiH3]  165 ± 2  290 ± 2
CCP(CN)O[SiH3] >> CCPCN.O=[SiH2]  217 ± 2  310 ± 2
CCP(CN)O[SiH3] >> CC.NC/P=[O+]/[SiH2-]  257 ± 9  354 ± 2
O[C@]12CO[C@H](C1)OCO2 >> O=C1COC(OCO)C1  5 ± 2  197 ± 2
O[C@]12CO[C@H](C1)OCO2 >> OCOC1CC(O)=CO1  57 ± 2  283 ± 2
O[C@]12CO[C@H](C1)OCO2 >> OCOC1C=C(O)CO1  49 ± 2  293 ± 2
O[C@]12CO[C@H](C1)OCO2 >> CC1OCOC(=O)CO1  -22 ± 2  330 ± 2
O[C@]12CO[C@H](C1)OCO2 >> COC1CC(=O)OCO1  -26 ± 2  341 ± 2
O[C@]12CO[C@H](C1)OCO2 >> C=O.O=CCC(O)C=O  103 ± 2  348 ± 2
O[C@]12CO[C@H](C1)OCO2 >> O=CCC1(O)COCO1  14 ± 2  354 ± 2
CCC1(CCl)COOCS1 >> CCC(CO)(CCl)SC=O  -259 ± 3  169 ± 9
CCC1(CCl)COOCS1 >> C=O.C=O.CCC(=S)CCl  -42 ± 3  171 ± 9